Computed activation energies (gas phase, no zero-point energy; relative to separate molecules)

**N[C@]1(F)[C@@H]2OCN1O[SiH2]2**
→ NC1=COCN1O[SiH2]F: activation energy 1.30 ± 0.03 eV
→ N[C@@]1(F)N=CO[C@@H]1[SiH2]O: activation energy 2.32 ± 0.09 eV
→ N[C@@]1(F)N[C@@H]2O[SiH2][C@H]1O2: activation energy 2.62 ± 0.03 eV
→ N/C(=C/F)N1CO[SiH2]O1: activation energy 2.73 ± 0.03 eV
**CC(=C=N)N=O.F/C(Cl)=C1/CP1**
→ C[C@](C#N)(N=O)[C@]1([C@@H](F)Cl)CP1: activation energy 1.18 ± 0.04 eV
→ C[C@](C#N)(N=O)[C@@]1([C@H](F)Cl)CP1: activation energy 1.23 ± 0.04 eV
**CN(F)C(C)(F)CCN**
→ C/C(=C\CN)N(C)F.F: activation energy 1.98 ± 0.03 eV
→ C=NC(C)(F)CCN.F: activation energy 2.02 ± 0.03 eV
→ CN1NCCC1(C)F.F: activation energy 2.28 ± 0.09 eV
→ CN(CCN)C(C)(F)F: activation energy 2.87 ± 0.03 eV
→ C=N.CN(F)C(C)(C)F: activation energy 4.73 ± 0.03 eV
**CC(C#CN=S)CN**
→ C[C@H]1C(=C=NS)[C@@H]1N: activation energy 2.06 ± 0.09 eV
→ C=N.CC=C=CN=S: activation energy 2.12 ± 0.09 eV
→ CC(CN)C(=S)C#N: activation energy 2.16 ± 0.09 eV
→ NCC1CC1=C=NS: activation energy 2.46 ± 0.09 eV
→ C=N.CCC#CN=S: activation energy 4.24 ± 0.09 eV